Loss of chloride, calculated barrier and reaction energy (electronic energies, gas phase; products in contact; closed-shell steps only)

(barrier, reaction energy; kJ/mol)
O=C(C[O-])CCl | O=C1COC1.[Cl-] | 47 ± 2 | -63 ± 2
CC#CCC(=O)C([O-])CCl | CC#CCC(=O)C1CO1.[Cl-] | 53 ± 3 | -43 ± 3
O=C(C[O-])CCCl | C=CC(=O)CO.[Cl-] | 63 ± 2 | -153 ± 2
O=C(CCl)C([O-])CCl | O=C1COC1CCl.[Cl-] | 75 ± 2 | -37 ± 2
O=C(CCl)C([O-])CCl | C=COC(=O)CCl.[Cl-] | 80 ± 2 | -114 ± 2
CC(=O)C([O-])CCl | C=C(O)C(C)=O.[Cl-] | 184 ± 2 | -165 ± 2
CC#CCC(=O)C([O-])CCl | C=C(O)C(=O)CC#CC.[Cl-] | 185 ± 3 | -162 ± 3
O=C(Cc1ccncc1)C([O-])CCl | C=C(O)C(=O)Cc1ccncc1.[Cl-] | 190 ± 4 | -145 ± 4
CCN1CCOC1(C)Cl | C=C1OCC[NH+]1CC.[Cl-] | 308 ± 3 | 160 ± 3
CC(=O)C([O-])c1ccc(Cl)cc1 | CC(=O)C=C1C=CC(=O)C=C1.[Cl-] | 365 ± 4 | -40 ± 4